Calculated reaction energies (gas phase, no zero-point energy; reactants and products apart; closed-shell steps only; ±0.6 kcal/mol)

**CCC(C)(N)S.O=C=C=NCS**
- CC(N)(S)CCC([O-])=C=[NH+]CS: ΔE -28.6 kcal/mol  (addition)


**C/C=C1/N=CC(N)O1**
- CCC(=O)/N=C\C=N: ΔE 2.6 kcal/mol
- C/C=C(O)/N=C\C=N: ΔE 16.8 kcal/mol


**CC1(F)CC(=N)CCS1**
- CC1=CC(=N)CCS1.F: ΔE 8.3 kcal/mol  (loss of hydrogen fluoride)
- C=C1CC(=N)CCS1.F: ΔE 16.6 kcal/mol  (loss of hydrogen fluoride)
- CC1(F)CC(N)=CCS1: ΔE 3.4 kcal/mol  ([1,3] hydrogen shift)
- C=C(F)CC(=N)CCS: ΔE 24.3 kcal/mol
- CC(F)CC(=N)CC=S: ΔE 21.6 kcal/mol
- C=CC(=N)CC(C)(F)S: ΔE 22.5 kcal/mol
- CC(C)(F)SCCC#N: ΔE 3.3 kcal/mol
- CCSC(C)(F)CC#N: ΔE 6.4 kcal/mol


**NC1OSC(=C=O)OC1=O**
- NC=O.O=C1SC1=O.[C-]#[O+]: ΔE -12.6 kcal/mol
- NC(=O)C(=O)OC(=S)C=O: ΔE -39.9 kcal/mol
- N[C@@H]1O[C@@]2(OC1=O)SC2=O: ΔE -24.6 kcal/mol
- NC=O.O=C1OC(=S)C1=O: ΔE -17.5 kcal/mol
- O=C=C1O[C@@]2(O)N[C@H]2OS1: ΔE 29.4 kcal/mol


**C[C@@H]1C(C)(C)C[C@@H](O)C1(C)C**
- CC1C(C)(C)C=CC1(C)C.O: ΔE 10.8 kcal/mol  (loss of water)
- CC(C)C(C)C(C)(C)CC=O: ΔE 13.0 kcal/mol
- CC(C(C)(C)C)C(C)(C)C=O: ΔE 12.4 kcal/mol
- C=CC(C)(C)CC(O)C(C)C: ΔE 17.4 kcal/mol


**C=N/C(C#N)=C/C**
- CC1CN=C1C#N: ΔE 8.7 kcal/mol  (ring closure (ring of 4))
- C#[N+][C-](C#N)CC: ΔE 30.4 kcal/mol  ([1,4] hydrogen shift)
- C=CC(=C=N)N=C: ΔE 31.1 kcal/mol  ([1,5] hydrogen shift)
- C/C=C1\[C]NC=N1: ΔE 23.9 kcal/mol
- C=C/C(C#N)=N/C: ΔE 1.8 kcal/mol  ([1,5] hydrogen shift)
- C/C=C1/N=CC1=N: ΔE 25.2 kcal/mol


**C=C1NC(C)(C(C)=S)CO1**
- CC(=S)C1(C)COC(C)=N1: ΔE -17.1 kcal/mol  ([1,3] hydrogen shift)
- C=CNC(C)(C=O)C(C)=S: ΔE 7.0 kcal/mol


**C=C/C(=C/Br)OC**
- COC1=CCC1Br: ΔE 1.7 kcal/mol  (ring closure (ring of 4))
- C=C[C-](CBr)[O+]=C: ΔE 35.9 kcal/mol  ([1,4] hydrogen shift)
- C=O.CC=C=CBr: ΔE 24.6 kcal/mol  (loss of formaldehyde)
- C=CC(=O)C(C)Br: ΔE -24.9 kcal/mol  ([1,3] shift of a group)
- C=C=C=CBr.CO: ΔE 40.0 kcal/mol  (loss of methanol)


**C=C[C@@H](N)[C@@](C)(N)C=S**
- C/C(N)=C\SC/C=C\N: ΔE -8.1 kcal/mol  ([3,3] sigmatropic shift)


**CC1C=C(N)CC1(C)C**
- CC1CC(=N)CC1(C)C: ΔE -2.8 kcal/mol  ([1,3] hydrogen shift)
- C.CC1=CC(N)=CC1C: ΔE 15.9 kcal/mol  (loss of methane)
- CC(C=C=N)C(C)(C)C: ΔE 24.2 kcal/mol


**O=C(S)C#CCO**
- OCC#CC(O)=S: ΔE 1.0 kcal/mol  ([1,3] hydrogen shift)
- C#CCO.O=C=S: ΔE -8.4 kcal/mol
- O=C=C=C(S)CO: ΔE -0.2 kcal/mol  ([1,3] shift of a group)
- OC(S)=C=C1CO1: ΔE 34.2 kcal/mol
- OC=C=C=C(O)S: ΔE 20.2 kcal/mol  ([1,5] hydrogen shift)
- O=C=C=C=CO.S: ΔE 34.0 kcal/mol  (loss of hydrogen sulfide)


**N#CC1SCBOC1(N)N**
- N#CC(SCBO)=C(N)N: ΔE -3.4 kcal/mol
- N#CC(SCBO)C(=N)N: ΔE 3.5 kcal/mol
- C=S.NC1(N)C=C=NBO1: ΔE 64.5 kcal/mol
- N=C1N[C@@]2(N)OBCS[C@@H]12: ΔE 14.6 kcal/mol